Easiest reactions found, calculated (gas phase, no zero-point energy; reactants and products apart; from a machine-learned potential)

Start: CC[Si](CF)(OC)C(C)(C)N
  CC[Si](F)(CC(C)(C)N)OC   reaction energy -61.6 ± 0.8 kcal/mol   activation energy 52.2 ± 2.1 kcal/mol
  C=C(C)[Si](CC)(CF)OC.N   reaction energy 12.6 ± 0.8 kcal/mol   activation energy 67.1 ± 0.8 kcal/mol
  C.CC[Si](CF)(OC)C(C)=N   reaction energy 14.1 ± 0.8 kcal/mol   activation energy 79.8 ± 2.1 kcal/mol
  C/C=[Si](/CF)OC.CC(C)N   reaction energy 52.7 ± 0.8 kcal/mol   activation energy 93.1 ± 0.8 kcal/mol


Start: C/N=N/C=N/O.CC1CC1=O
  C/N=N/[C@H](N=O)[C@@]1(O)C[C@@H]1C   reaction energy -11.2 ± 0.8 kcal/mol   activation energy 25.1 ± 0.8 kcal/mol


Start: O=C=C=[N+]=C=C[S-]
  O=C=C1N=C=CS1   reaction energy 3.9 ± 2.1 kcal/mol   activation energy 26.4 ± 2.1 kcal/mol
  O=C=C=NC=C=S   reaction energy 1.7 ± 0.5 kcal/mol   activation energy 43.6 ± 0.5 kcal/mol
  O=C=CN=C=C=S   reaction energy -5.7 ± 2.1 kcal/mol   activation energy 47.2 ± 0.5 kcal/mol
  O=C=C=NC#CS   reaction energy 17.9 ± 0.5 kcal/mol   activation energy 58.6 ± 0.5 kcal/mol